Substituent effects on [R]C#C with formonitrile oxide ([3+2] cycloaddition), computed (electronic energies, gas phase; relative to separate molecules; lowest routes found)

R = 4-fluorophenyl: C#Cc1ccc(F)cc1.C#[N+][O-] → Fc1ccc(-c2ccno2)cc1

barrier, reaction energy (kcal/mol)
- cyanomethyl  12.1 ± 0.6  -82.5 ± 0.6
- vinyl  13.3 ± 0.5  -81.7 ± 0.5
- silyl  11.4 ± 0.5  -73.1 ± 0.4
- trifluoromethoxy  14.8 ± 0.7  -89.5 ± 0.7
- 2-hydroxyethyl  14.5 ± 0.6  -80.8 ± 0.6
- H  13.3 ± 0.4  -80.7 ± 0.3
- trifluoromethyl  12.5 ± 0.7  -81.7 ± 0.6
- phenoxy  14.7 ± 0.9  -88.4 ± 0.8
- methylthio  12.5 ± 0.5  -79.9 ± 0.5
- hydroxymethyl  12.0 ± 0.5  -81.4 ± 0.5
- 4-fluorophenyl  13.6 ± 0.8  -81.2 ± 0.8